Computed reactions, easiest found (gas phase, electronic energies; products apart; from a machine-learned potential, ±0.6 kcal/mol)

**C=CC#COCO**

| product | barrier (kcal/mol) | reaction energy (kcal/mol) | kind |
|---|---|---|---|
| C=CC=C=O.C=O | 23 | -15 | loss of formaldehyde |
| C=CC#CO.C=O | 49 | +16 | loss of formaldehyde |

* * *

**C=CC(C)C1=C(S)N1**

| product | barrier (kcal/mol) | reaction energy (kcal/mol) | kind |
|---|---|---|---|
| C=CC(C)C(=N)[C]S | 11 | -10 | ring opening |
| C[C@@H]1[C@H](C)[C@@]12NC2=S | 22 | -25 |  |
| C[C@@H]1[C@@H](C)C12N=C2S | 37 | -20 |  |
| C=CC(C)C(=N)C=S | 40 | -53 |  |
| C=C[C@@H](C)[C@]12N[C@H]1S2 | 40 | -18 |  |

* * *

**B/C=C(/C)NC([SiH3])CCl**

| product | barrier (kcal/mol) | reaction energy (kcal/mol) | kind |
|---|---|---|---|
| B[C@@H]1[SiH2][C@@H](CCl)N[C@@H]1C | 45 | -13 |  |
| BC/C(C)=N/C([SiH3])CCl | 46 | +6 | [1,3] hydrogen shift |
| B/C=C(/C)NC=C.[SiH3]Cl | 48 | -10 |  |
| BCC(C)=N.[SiH3]/C=C/Cl | 56 | +23 |  |
| BCC(C)=N.[SiH2]=CCCl | 70 | +42 |  |
| C[C@@]1(N[C@H]([SiH3])CCl)BC1 | 70 | +31 |  |
| BC/C(C)=N\C([SiH3])CCl | 77 | +1 |  |
| B/C=C(/C)N.[SiH3]/C=C/Cl | 80 | +13 |  |
| BC=C=NC([SiH3])CCl.C | 98 | +22 | loss of methane |
| B/C=C(C)\N=C\[SiH3].CCl | 106 | +26 | loss of chloromethane |

* * *

**CCC(C#N)(C#CO)C#CBr**

| product | barrier (kcal/mol) | reaction energy (kcal/mol) | kind |
|---|---|---|---|
| CCC1(C#CBr)C(=N)C1=C=O | 35 | +2 |  |
| CCC1(C#N)C(=C=O)/C1=C/Br | 36 | -33 |  |
| C=C.N#CC(=C=CO)C#CBr | 52 | +16 | loss of ethylene |
| C=C.N#CC(=C=CBr)C#CO | 52 | +16 | loss of ethylene |
| CCC(C#N)(C#CBr)C=C=O | 63 | -33 |  |